Isomers by computed energy, kJ/mol (gas phase, no zero-point energy; best shapes found; from a machine-learned potential, ±2 kJ/mol)

NC(=O)CB([O-])O < N=C([O-])CB(O)O < NC(=O)C=[B-](O)O < N=C(O)C=[B-](O)O
0, 20, 34, 110

FC1=CSCSCC1 < FC1C=CSCSC1 < FC1=CCSCSC1 < F[C@]12CSCS[C@@H]1C2
0, 3, 6, 113